Isomers by computed energy, kJ/mol (gas phase, electronic energies; best shapes found; machine-learned potential, ±1.9 kJ/mol)

C/N=C1\NC[C@@H](PC)[C@@H]1C  0
CNC1=C(C)C(PC)CN1  48
C=N/C(=N\C)C(C)CPC  96
C[C@@H]1[C]N(C)P(C)[C@@H]1CN  132
C/N=C1\[NH2+]C[C-](PC)C1C  330

CCC1=NC(C)(C)CC1  0
CCC1=NC(C)CCC1  15
C/C=C1/CCC(C)(C)N1  32
C/C=C(/CC)N=C(C)C  76

COC[C@@]1(O)C[C@@H](O)C(=O)O1  0
COC[C@@]1(O)C[C@H](O)C(=O)O1  7
COCC(=O)CC(O)C(=O)O  16
COC/C(O)=C\C(O)C(=O)O  58
CO/C=C(/O)CC(O)C(=O)O  63
CO/C=C1\CC(O)C(O)(O)O1  85
COCC1=CC(O)C(O)(O)O1  85
COCC(=O)CC(O)=C(O)O  108
COCC(=O)CC1OC1(O)O  149

CC(=O)CCC(=O)CCO  0
CC1=CCC(O)(CCO)O1  35
CC1(O)CC=C(CCO)O1  44
C=C1CCC(O)(CCO)O1  47
CC(=O)CC/C(O)=C/CO  49
CC(=O)C/C=C(\O)CCO  52
CC(=O)CCC1(O)CCO1  70

C=C1CC(CC(=O)COC)O1  0
C#CCC(O)CC(=O)COC  24
COC[C@@]1(O)C=C=C[C@H](O)C1  115

C[C@@H]1SC(=O)[C@H](C)S1  0
C=CC(=O)SC(C)S  85
C=C[C@]1(O)S[C@H](C)S1  132

NC(Cl)C=C=O  0
N=CC(Cl)C=O  15
O=C[C@@H]1N[C@@H]1Cl  71
[O-]/C=C/[NH+]=C/Cl  117
O/C=C1/NC1Cl  155

O[C@@H]1C[C@H]2C=CCN2O1  0
O=CCC1C=CCN1O  37
O/C=C/C1C=CCN1O  73
O=NC/C=C\C=C/CO  147

CC(=O)C(C=N)CN  0
C/C(O)=N\C=C\CN  8
C[C@@]1(O)N=C[C@H]1CN  79

CNC(=O)C1CO1  0
C=N/C(O)=C/CO  35
C/N=C(/O)C1CO1  76
C=N/C(O)=C/OC  79
CN1C(=O)C1CO  94